[R]CS(=O)(=O)Cl with dimethylamine: calculated barriers for 10 substituents R (electronic energies, gas phase; reactants and products apart; lowest routes found; ±0.7 kcal/mol)

R = ethyl: CCCS(=O)(=O)Cl.CNC → CCCS(=O)(=O)N(C)C.Cl

| R | barrier (kcal/mol) | reaction energy (kcal/mol) |
|---|---|---|
| amino | 13.9 | -8.1 |
| cyano | 15.7 | -14.8 |
| methylthio | 16.3 | -9.2 |
| carboxymethyl | 18.2 | -9.8 |
| H | 18.7 | -10.2 |
| ethyl | 18.8 | -8.6 |
| formyl | 18.8 | -11.4 |
| methoxymethyl | 19.2 | -8.9 |
| dimethylphosphino | 19.3 | -9.4 |
| 2-hydroxyethyl | 20.4 | -9.7 |